Calculated reaction energies (electronic energies, gas phase; reactants and products apart; closed-shell steps only; ±0.6 kcal/mol)

product, reaction energy (kcal/mol)

From C=NC[SiH3].C[Si@]1(O)C[C@H]1S
CN(C[SiH3])S[C@@H]1C[Si@]1(C)O	-11.3


From CCB/C(C(=O)O)=C(/C)Cl
C=C(Cl)C(BCC)=C(O)O	13.3


From CCC(Cl)C(=O)OC
C/C=C/C(=O)OC.Cl	13.3
C/C=C/C(O)(Cl)OC	22.7
C=C.CO/C(O)=C\Cl	57.2
CC/C(Cl)=C(\O)OC	27.7
COC(=O)C(C)CCl	-2.3
CCC(OC)C(=O)Cl	12.7
C=O.CCC(Cl)[C]O	80.9